Calculated reaction energies (gas phase, no zero-point energy; products apart; ±0.019 eV)

reactant: CN(C(=O)[CH2:2]C#N)C(N)=[NH:1]
product: CN(C(=[NH2+])[NH2:1])/C([O-])=[CH:2]/C#N
bonds: broken C2-H3; formed N1-H3
reaction energy: +0.65 eV

reactant: C[N:1](C(CC#N)=[O:4])[C:2](N)=[NH:3]
product: C/[N:1]=C(\CC#N)[OH:4].N[C:2]#[N:3]
bonds: broken N1-C2, N3-H5; formed O4-H5
reaction energy: +1.32 eV

reactant: C[N:1](C(=O)CC#N)[C:2](N)=[NH:3]
product: C[NH:1]C(=O)CC#N.N[C:2]#[N:3]
bonds: broken N1-C2, N3-H4; formed N1-H4
reaction energy: +0.61 eV

reactant: CN(C(=N)N)C(=O)[CH2:1]C#[N:2]
product: CN(C(=N)N)C(=O)[CH:1]=C=[NH:2]
bonds: broken C1-H3; formed N2-H3
reaction energy: +1.00 eV

* * *

reactant: C(CC1=[CH:2][CH2:3]1)=[S:1]
product: C1=[S+:1][CH-:2]C(=[CH2:3])C1
bonds: broken C2-C3; formed S1-C2
reaction energy: -0.88 eV

reactant: C1=[C:3](C[CH:2]=[S:1])[CH2:4]1
product: C1=[CH:4][C:3]12C[CH:2]2[SH:1]
bonds: broken C4-H5; formed S1-H5, C2-C3
reaction energy: +0.71 eV

reactant: S=[CH:1][CH2:2][C:3]1=C[CH2:4]1
product: S=[CH:1][CH2:4]C=[C:3]=[CH2:2]
bonds: broken C1-C2, C3-C4; formed C1-C4
reaction energy: -0.84 eV

reactant: S=C[CH2:1][C:2]1=C[CH2:3]1
product: S=C/[CH:1]=[CH:2]\C=[CH2:3]
bonds: broken C1-H4, C2-C3; formed C2-H4
reaction energy: -1.69 eV

reactant: C1=C([CH2:2]C=[S:1])C1
product: C1=C(/[CH:2]=C/[SH:1])C1
bonds: broken C2-H3; formed S1-H3
reaction energy: -0.22 eV